Computed reactant, transition state and product (gas phase, no zero-point energy; ±2 kJ/mol)

CC(C)(Br)C1(F)CC1 → Br.C=C(C)C1(F)CC1 (loss of hydrogen bromide)

Start (Å)
C 0.90 -1.08 -1.27
C -0.08 -0.70 -0.17
C -1.52 -1.03 -0.55
Br 0.37 -1.77 1.41
C 0.06 0.77 0.18
F -0.29 1.51 -0.94
C -0.31 1.40 1.47
C 1.14 1.36 0.99
H 1.92 -0.89 -0.96
H 0.79 -2.13 -1.53
H 0.68 -0.48 -2.16
H -1.61 -2.09 -0.78
H -1.80 -0.45 -1.43
H -2.20 -0.78 0.27
H -0.59 0.77 2.29
H -0.81 2.35 1.39
H 1.56 2.28 0.62
H 1.82 0.70 1.50

Saddle point (Å), 220 kJ/mol above the start
C 0.91 -0.99 -1.30
C -0.17 -0.48 -0.55
C -1.43 -1.21 -0.39
Br 1.08 -1.81 1.74
C -0.09 0.93 -0.07
F -0.54 1.69 -1.14
C -0.45 1.42 1.28
C 0.98 1.53 0.76
H 1.31 -1.47 -0.27
H 0.71 -1.84 -1.94
H 1.66 -0.29 -1.63
H -1.30 -2.28 -0.55
H -2.09 -0.82 -1.18
H -1.89 -1.01 0.57
H -0.63 0.68 2.05
H -1.04 2.33 1.32
H 1.32 2.50 0.45
H 1.71 0.86 1.20

Product (Å), 79 kJ/mol from the start
C 0.91 -1.07 -1.09
C -0.21 -0.42 -0.74
C -1.57 -1.03 -0.80
Br 1.29 -2.04 2.49
C -0.16 0.99 -0.26
F -0.89 1.82 -1.10
C -0.25 1.35 1.18
C 1.01 1.62 0.38
H 1.00 -1.68 1.15
H 0.87 -2.09 -1.43
H 1.87 -0.59 -1.05
H -1.54 -2.03 -1.22
H -2.24 -0.42 -1.41
H -2.01 -1.08 0.20
H -0.23 0.55 1.91
H -0.87 2.20 1.42
H 1.21 2.65 0.12
H 1.88 1.01 0.59

Bond lengths, start to saddle to product (Å; atoms in order): C1-H9 1.09, 1.20, 2.32; C2-Br4 1.97, 2.93, 3.92; Br4-H9 2.97, 2.05, 1.43


CC(C)(S)C(=O)C(N)O → CC1(C)S[C@@]1(O)[C@@H](N)O

Start (Å)
C -1.55 -0.84 0.94
C -0.73 -0.61 -0.33
C -1.26 0.60 -1.10
S -0.89 -2.03 -1.48
C 0.74 -0.53 0.06
O 1.30 -1.45 0.62
C 1.53 0.76 -0.16
N 1.05 1.68 0.85
O 2.91 0.49 -0.11
H -1.19 -1.72 1.47
H -1.46 0.03 1.59
H -2.59 -0.99 0.68
H -0.73 0.74 -2.04
H -1.16 1.49 -0.49
H -2.31 0.44 -1.33
H -0.33 -2.93 -0.67
H 1.32 1.19 -1.14
H 1.32 1.34 1.77
H 1.49 2.58 0.73
H 2.99 -0.35 0.36

Saddle point (Å), 157 kJ/mol above the start
C -1.70 -0.76 0.89
C -0.85 -0.53 -0.36
C -1.32 0.69 -1.13
S -0.73 -2.03 -1.42
C 0.60 -0.53 -0.05
O 1.11 -1.58 0.48
C 1.52 0.66 -0.18
N 1.22 1.47 0.97
O 2.86 0.27 -0.34
H -1.34 -1.61 1.46
H -1.70 0.13 1.53
H -2.72 -0.96 0.57
H -0.76 0.82 -2.05
H -1.25 1.59 -0.52
H -2.36 0.53 -1.40
H 0.41 -2.30 0.03
H 1.24 1.22 -1.07
H 1.56 1.03 1.82
H 1.68 2.37 0.89
H 2.99 -0.57 0.11

Product (Å), 24 kJ/mol from the start
C -1.84 -0.87 0.92
C -0.97 -0.35 -0.20
C -1.48 0.93 -0.82
S -0.31 -1.61 -1.40
C 0.49 -0.60 -0.13
O 1.03 -1.27 0.98
C 1.50 0.46 -0.54
N 1.55 1.44 0.51
O 2.74 -0.15 -0.86
H -1.48 -1.80 1.33
H -1.89 -0.12 1.71
H -2.85 -1.04 0.55
H -0.91 1.22 -1.69
H -1.42 1.73 -0.08
H -2.52 0.80 -1.12
H 0.66 -2.16 1.00
H 1.18 0.94 -1.46
H 1.80 1.00 1.38
H 2.26 2.13 0.29
H 2.93 -0.77 -0.15

Changing bonds at start, saddle and product (Å; atoms numbered as listed): S4-H16 1.34, 1.86, 2.64; S4-C5 2.70, 2.43, 1.81; O6-H16 2.55, 1.11, 0.96


CC(O)N(N)SS → CC=O.NNSS (loss of acetaldehyde)

Start (Å)
C -0.07 1.45 -0.34
C 0.60 0.47 0.60
O 0.51 1.03 1.89
N -0.00 -0.87 0.60
N -1.42 -0.85 0.63
S 0.75 -2.06 -0.31
S 0.27 -1.75 -2.30
H 0.49 2.38 -0.33
H -1.08 1.64 0.01
H -0.10 1.05 -1.35
H 1.64 0.30 0.31
H 0.87 0.38 2.50
H -1.72 -1.68 1.11
H -1.77 -0.89 -0.32
H 1.23 -0.87 -2.62

Saddle point (Å), 200 kJ/mol above the start
C -0.33 1.71 -0.10
C 0.68 0.74 0.46
O 1.00 0.86 1.74
N -0.01 -0.75 0.64
N -1.40 -0.85 0.39
S 1.00 -2.10 0.10
S 0.68 -2.10 -1.90
H 0.18 2.67 -0.18
H -1.17 1.81 0.57
H -0.67 1.43 -1.10
H 1.51 0.55 -0.24
H 0.33 -0.37 1.71
H -1.73 -1.70 0.83
H -1.52 -0.96 -0.61
H 1.62 -1.20 -2.25

Product (Å), 53 kJ/mol from the start
C 0.15 1.92 -0.48
C 1.40 1.51 0.23
O 1.43 0.98 1.32
N -0.62 -1.11 0.70
N -1.97 -1.37 1.04
S 0.37 -2.36 0.20
S 0.57 -2.10 -1.83
H 0.24 2.97 -0.78
H -0.72 1.77 0.14
H 0.05 1.33 -1.39
H 2.35 1.70 -0.31
H -0.18 -0.49 1.36
H -2.05 -2.26 1.52
H -2.49 -1.45 0.17
H 1.66 -1.32 -1.81

Changing bonds at start, saddle and product (Å; atoms numbered as listed): C2-N4 1.47, 1.65, 3.34; O3-H12 0.96, 1.40, 2.18; N4-H12 2.44, 1.18, 1.01